Easiest reactions found, calculated (gas phase, no zero-point energy; products apart; closed-shell steps only; from a machine-learned potential)

reactant: O=Nc1ocnc(=O)c1S
product: O=C1N=CO/C(=N/O)C1=S
reaction energy: -2 ± 1 kcal/mol
barrier: 7 ± 1 kcal/mol

reactant: O=Nc1ocnc(=O)c1S
product: C#N.O=C=C(S)C(=O)N=O
reaction energy: 28 ± 2 kcal/mol
barrier: 48 ± 1 kcal/mol

---

reactant: N=C1CCOC1(N)N=S
product: N=C(CC=O)/C(N)=N\S
reaction energy: -18 ± 2 kcal/mol
barrier: 26 ± 2 kcal/mol

reactant: N=C1CCOC1(N)N=S
product: N[C@@]12CCO[C@@]13NN3S2
reaction energy: 19 ± 2 kcal/mol
barrier: 40 ± 2 kcal/mol

reactant: N=C1CCOC1(N)N=S
product: NC12CCOC1=NSN2
reaction energy: -24 ± 2 kcal/mol
barrier: 41 ± 2 kcal/mol

reactant: N=C1CCOC1(N)N=S
product: NC12NSNC1=CCO2
reaction energy: -10 ± 2 kcal/mol
barrier: 43 ± 2 kcal/mol

---

reactant: C=C=N[C@@H]1C[C@@H](Cl)CNO1
product: CC#N.ClC1C=CONC1
reaction energy: -8 ± 1 kcal/mol
barrier: 40 ± 1 kcal/mol

reactant: C=C=N[C@@H]1C[C@@H](Cl)CNO1
product: C=C/N=C\CC(Cl)CN=O
reaction energy: 15 ± 1 kcal/mol
barrier: 50 ± 1 kcal/mol

reactant: C=C=N[C@@H]1C[C@@H](Cl)CNO1
product: C=C=NC1C=CCNO1.Cl
reaction energy: 20 ± 1 kcal/mol
barrier: 61 ± 1 kcal/mol

reactant: C=C=N[C@@H]1C[C@@H](Cl)CNO1
product: C#C/N=C/CC(Cl)CNO
reaction energy: 24 ± 1 kcal/mol
barrier: 70 ± 1 kcal/mol

---

reactant: CCCOC(C)F
product: C=COCCC.F
reaction energy: 21 ± 1 kcal/mol
barrier: 54 ± 1 kcal/mol

reactant: CCCOC(C)F
product: C=CC.CC(O)F
reaction energy: 16 ± 1 kcal/mol
barrier: 70 ± 1 kcal/mol

reactant: CCCOC(C)F
product: C=CF.CCCO
reaction energy: 29 ± 1 kcal/mol
barrier: 79 ± 1 kcal/mol

reactant: CCCOC(C)F
product: C=[O+][C-](C)F.CC
reaction energy: 82 ± 1 kcal/mol
barrier: 100 ± 2 kcal/mol

reactant: CCCOC(C)F
product: C=C.COC(C)F
reaction energy: 28 ± 1 kcal/mol
barrier: 113 ± 1 kcal/mol